Calculated relative energies of isomers, kcal/mol (gas phase, no zero-point energy; best shapes found; machine-learned potential, ±0.7 kcal/mol)

| isomer | energy |
|---|---|
| CC(C)(F)N=C=O | 0.0 |
| CC(=N)CC(=O)F | 5.6 |
| CC1(F)CC(=O)N1 | 7.7 |
| CC1(F)CC(O)=N1 | 23.6 |

| isomer | energy |
|---|---|
| O=C1[C@H](F)CC[C@H]1C(F)(F)F | 0.0 |
| C=CCC(C(=O)F)C(F)(F)F | 3.1 |
| OC1=C(C(F)(F)F)CCC1F | 4.0 |
| OC1=C(F)CCC1C(F)(F)F | 6.9 |
| C=CC(C(=O)CF)C(F)(F)F | 21.7 |

| isomer | energy |
|---|---|
| CC1(C)COC(Cl)O1 | 0.0 |
| C[C@@H]1CO[C@@H](Cl)OC1 | 4.2 |
| C=C(C)COC(O)Cl | 13.8 |

| isomer | energy |
|---|---|
| C=C(CSC(=O)C=S)OC | 0.0 |
| COC1(C)CSC(=C=S)O1 | 9.2 |
| CO/C(C)=C/SC(O)=C=S | 20.8 |